Calculated reactions, lowest barriers found (electronic energies, gas phase; relative to separate molecules; ±0.04 eV)

BrC1=NOC2=C1S2.F[SiH]1CC1

| product | barrier (eV) | reaction energy (eV) | kind |
|---|---|---|---|
| F[Si]1([C@]23S[C@H]2ON=C3Br)CC1 | 0.74 | -3.89 | addition |